Computed barriers for different R in [R]C=CC#N with nitronium (addition) (gas phase, no zero-point energy; relative to the pair in contact; closed-shell steps only; lowest routes found; ±0.03 eV)

R = trifluoromethoxy: N#C/C=C\OC(F)(F)F.O=[N+]=O → O=[N+](O)N=C=C=COC(F)(F)F

barrier, eV
C[Si](C)(C)/C=C\C#N.O=[N+]=O → C[Si](C)(C)C=C=C=N[N+](=O)O: 2.10
N#C/C=C\CCl.O=[N+]=O → O=[N+](O)N=C=C=CCCl: 2.60
N#C/C=C\Br.O=[N+]=O → O=[N+](O)N=C=C=CBr: 1.63
N#C/C=C\OC(F)(F)F.O=[N+]=O → O=[N+](O)N=C=C=COC(F)(F)F: 2.77
C=CC#N.O=[N+]=O → C=C=C=N[N+](=O)O: 2.69
C/C=C\C#N.O=[N+]=O → CC=C=C=N[N+](=O)O: 1.50